Calculated reactions, lowest barriers found (gas phase, electronic energies; reactants and products apart; closed-shell steps only)

CP1CCCC1N
→ CP1C=CCC1.N: Ea = 291 ± 2 kJ/mol, ΔE 52 ± 2 kJ/mol
→ CP1(N)=CCCC1: Ea = 331 ± 2 kJ/mol, ΔE 57 ± 2 kJ/mol
→ CPCCCC=N: Ea = 359 ± 2 kJ/mol, ΔE 70 ± 2 kJ/mol
→ CCCP(C)C=N: Ea = 417 ± 2 kJ/mol, ΔE 58 ± 2 kJ/mol

---

CS/C=C(/C)CO
→ C.C/C(C=S)=C\O: Ea = 277 ± 2 kJ/mol, ΔE 29 ± 2 kJ/mol
→ CSCC1(C)CO1: Ea = 286 ± 2 kJ/mol, ΔE 36 ± 2 kJ/mol
→ C/C=C/SC.C=O: Ea = 319 ± 2 kJ/mol, ΔE 81 ± 2 kJ/mol

---

CON[SiH](C)CCN
→ CO[Si](C)(N)CCN: Ea = 203 ± 2 kJ/mol, ΔE -343 ± 2 kJ/mol
→ CO[SiH](C)NCCN: Ea = 210 ± 2 kJ/mol, ΔE -268 ± 2 kJ/mol
→ CN[SiH](CCN)OC: Ea = 226 ± 2 kJ/mol, ΔE -247 ± 2 kJ/mol
→ C=C[SiH](C)NOC.N: Ea = 270 ± 2 kJ/mol, ΔE 69 ± 2 kJ/mol
→ CO.C[Si](=N)CCN: Ea = 304 ± 2 kJ/mol, ΔE -11 ± 2 kJ/mol
→ C=N.CON[SiH](C)C: Ea = 434 ± 3 kJ/mol, ΔE 88 ± 2 kJ/mol

---

C=C1CC(O)/C(=C\O)O1
→ C=C1CC=C(C=O)O1.O: Ea = 158 ± 2 kJ/mol, ΔE 10 ± 2 kJ/mol
→ C=C(C)O/C(C=O)=C/O: Ea = 230 ± 2 kJ/mol, ΔE 8 ± 2 kJ/mol
→ C=c1cc/c(=C\O)o1.O: Ea = 269 ± 2 kJ/mol, ΔE 18 ± 2 kJ/mol
→ C[C@]12C[C@@H](O)[C@@]1(C=O)O2: Ea = 317 ± 2 kJ/mol, ΔE 63 ± 2 kJ/mol

---

CCC1(C)CNSC1
→ C=C(C)CC.C=[NH+][S-]: Ea = 204 ± 2 kJ/mol, ΔE 175 ± 2 kJ/mol
→ CCC(C)(C=S)CN: Ea = 299 ± 2 kJ/mol, ΔE 29 ± 2 kJ/mol
→ C=NSCC(C)CC: Ea = 429 ± 2 kJ/mol, ΔE 54 ± 2 kJ/mol

---

CN1BC[C@H]2C[C@]21C
→ CC1=[N+](C)[BH2-]C=CC1: Ea = 215 ± 2 kJ/mol, ΔE 55 ± 2 kJ/mol
→ C=C1CBN(C)C1C: Ea = 274 ± 9 kJ/mol, ΔE -28 ± 2 kJ/mol
→ CN1BC=CC1(C)C: Ea = 314 ± 2 kJ/mol, ΔE -50 ± 2 kJ/mol
→ C=C1CCCBN1C: Ea = 324 ± 9 kJ/mol, ΔE -53 ± 2 kJ/mol
→ C=NBC[C@H]1C[C@@H]1C: Ea = 419 ± 9 kJ/mol, ΔE 95 ± 2 kJ/mol

---

CS[C@H]1N[C@@H]1[C@@](C)(O)Cl
→ CS[C@H]1N[C@@H]1C(C)=O.Cl: Ea = 140 ± 3 kJ/mol, ΔE 45 ± 3 kJ/mol
→ CS/C=N/CC(C)(O)Cl: Ea = 295 ± 3 kJ/mol, ΔE -46 ± 3 kJ/mol
→ CS.C[C@](O)(Cl)[C@@H]1C=N1: Ea = 302 ± 3 kJ/mol, ΔE 148 ± 3 kJ/mol
→ CSC/N=C/C(C)(O)Cl: Ea = 321 ± 3 kJ/mol, ΔE -29 ± 3 kJ/mol
→ CSN/C=C/C(C)(O)Cl: Ea = 323 ± 9 kJ/mol, ΔE 2 ± 3 kJ/mol
→ CSC1N/C1=C(\C)Cl.O: Ea = 374 ± 3 kJ/mol, ΔE 130 ± 3 kJ/mol

---

C=C1O[C@H](Cl)[C@H]1C
→ C=C1OC=C1C.Cl: Ea = 222 ± 2 kJ/mol, ΔE 114 ± 2 kJ/mol
→ C=C=CC.O=CCl: Ea = 284 ± 2 kJ/mol, ΔE 78 ± 2 kJ/mol
→ C=C(Cl)C(C)C=O: Ea = 284 ± 2 kJ/mol, ΔE -51 ± 2 kJ/mol
→ CC1=[O+][C-](Cl)C1C: Ea = 328 ± 2 kJ/mol, ΔE 199 ± 2 kJ/mol
→ C=C=C(C)C(O)Cl: Ea = 381 ± 2 kJ/mol, ΔE 22 ± 2 kJ/mol

---

CCN(CS)C(C)(CC)CO
→ CC[NH+](C[S-])C(C)(CC)CO: Ea = 122 ± 3 kJ/mol, ΔE 63 ± 3 kJ/mol
→ C=C.CCC(C)(CO)NCS: Ea = 306 ± 3 kJ/mol, ΔE 75 ± 3 kJ/mol
→ C=O.CCC(C)N(CC)CS: Ea = 398 ± 3 kJ/mol, ΔE 79 ± 3 kJ/mol

---

CO/C(Cl)=C(\F)CO
→ CC(F)(CO)C(=O)Cl: Ea = 288 ± 2 kJ/mol, ΔE -152 ± 2 kJ/mol
→ CO[C@H](Cl)[C@@]1(F)CO1: Ea = 313 ± 2 kJ/mol, ΔE 8 ± 2 kJ/mol
→ C=O.CO/C(Cl)=C\F: Ea = 334 ± 2 kJ/mol, ΔE 89 ± 2 kJ/mol
→ COC(Cl)=C=CO.F: Ea = 340 ± 2 kJ/mol, ΔE 77 ± 2 kJ/mol
→ CO/C(Cl)=C(\F)C=O.[H][H]: Ea = 400 ± 2 kJ/mol, ΔE 104 ± 2 kJ/mol

---

CN1PC1O
→ CN(P)C=O: Ea = 103 ± 2 kJ/mol, ΔE -118 ± 1 kJ/mol
→ CNPC=O: Ea = 172 ± 2 kJ/mol, ΔE -60 ± 1 kJ/mol
→ C/N=C(/O)P: Ea = 214 ± 8 kJ/mol, ΔE -55 ± 1 kJ/mol
→ C/N=C(\O)P: Ea = 224 ± 8 kJ/mol, ΔE -42 ± 1 kJ/mol
→ CN1C=P1.O: Ea = 266 ± 2 kJ/mol, ΔE 139 ± 1 kJ/mol

---

C=C1COC=N1.O=C1SC1(O)Cl
→ O[C@]1(Cl)C(=S)OC[C@]12COC=N2: Ea = 112 ± 4 kJ/mol, ΔE -173 ± 4 kJ/mol